Isomers by computed energy, kcal/mol (electronic energies, gas phase; best shapes found; from a machine-learned potential, ±1 kcal/mol)

CC(=O)OCOP(=O)(O)OP(=O)(O)O < CC(=O)OCOP(=O)([O-])O[P+](O)(O)O < CC(=O)OC1OP(=O)(O)OP1(O)(O)O
0.0, 11.1, 31.8

---

O=P(O)(O)OP(=O)(O)OCc1ccco1 < O=P([O-])(O)O[P+](O)(O)OCc1ccco1 < O=P(O)(O)OP12(O)OCC13C=CC(O3)O2
0.0, 9.3, 60.5

---

N#CCCOP(=O)(O)OP(=O)(O)O < N#CCCO[P+](O)(O)OP(=O)([O-])O < N=C=CCOP(=O)(O)OP(=O)(O)O
0.0, 10.6, 24.1

---

O=P(O)(O)OP(=O)(O)OCC(F)(F)F < O=P([O-])(OCC(F)(F)F)O[P+](O)(O)O < O=P(O)(O)OP1(O)(F)OCC(F)(F)O1 < O=P([O-])([OH2+])OP(=O)(O)OCC(F)(F)F
0.0, 10.1, 10.5, 31.8